Calculated barriers (gas phase, no zero-point energy; relative to separate molecules; machine-learned potential, ±0.03 eV)

CC(=O)O.O=C(Cl)COC(F)(F)F

| product | barrier (eV) |
|---|---|
| CC(=O)OC(O)(Cl)COC(F)(F)F | 0.58 |
| CC(O)(Cl)OC(=O)COC(F)(F)F | 1.32 |
| CC(=O)OC(=O)COC(F)(F)F.Cl | 1.62 |
| CC(=O)Cl.O=C(O)COC(F)(F)F | 1.72 |
| CC(O)(O)O/C(Cl)=C/OC(F)(F)F | 1.79 |
| C=C(O)OC(O)(Cl)COC(F)(F)F | 1.86 |

---

N.O=C(Cl)Cc1ccncc1

| product | barrier (eV) |
|---|---|
| Cl.NC(=O)Cc1ccncc1 | 0.42 |
| NC(O)(Cl)Cc1ccncc1 | 1.32 |
| NC1C=C(CC(=O)Cl)C=CN1 | 2.36 |
| NC1(CC(=O)Cl)C=CN=CC1 | 2.78 |
| NC1CN=CC=C1CC(=O)Cl | 2.96 |
| N[C@@H]1C=NC=C[C@H]1CC(=O)Cl | 3.09 |

---

CSCC(=O)Cl.N

| product | barrier (eV) |
|---|---|
| CSCC(N)=O.Cl | 0.62 |
| CSCC(N)(O)Cl | 1.45 |

---

CC(=O)CCC(=O)Cl.N

| product | barrier (eV) |
|---|---|
| CC(=O)CCC(N)=O.Cl | 0.65 |
| CC(N)(O)CCC(=O)Cl | 1.52 |
| CC(=O)CCC(N)(O)Cl | 1.53 |

---

CC(=O)OCC(=O)Cl.N

| product | barrier (eV) |
|---|---|
| CC(=O)OCC(N)(O)Cl | 1.51 |

---

N.O=C(Cl)Cc1ccco1

| product | barrier (eV) |
|---|---|
| Cl.NC(=O)Cc1ccco1 | 0.45 |
| NC(O)(Cl)Cc1ccco1 | 1.42 |
| NC1CC=C(CC(=O)Cl)O1 | 2.61 |

---

N.O=C(Cl)CC1CC1

| product | barrier (eV) |
|---|---|
| NC(O)(Cl)CC1CC1 | 1.54 |

---

CCCC(=O)Cl.N

| product | barrier (eV) |
|---|---|
| CCCC(N)(O)Cl | 1.51 |